Computed reactions, easiest found (gas phase, electronic energies; reactants and products apart; closed-shell steps only)

Start: C=C(F)C(=O)C#N.C=O

| product | barrier (kJ/mol) | reaction energy (kJ/mol) |
|---|---|---|
| N#CC(=O)C(F)CC=O | 211 ± 3 | -116 ± 3 |

Start: C[C@]1(Cl)C[C@H]1C(=S)Cl

| product | barrier (kJ/mol) | reaction energy (kJ/mol) |
|---|---|---|
| CC1(Cl)CC=C(Cl)S1 | 166 ± 9 | -82 ± 2 |
| C=C(Cl)C/C=C(/S)Cl | 185 ± 2 | 1 ± 2 |
| CC1(Cl)CC1=C=S.Cl | 190 ± 2 | 125 ± 2 |
| C/C(=C/C(=S)Cl)CCl | 215 ± 9 | -28 ± 2 |
| CC(Cl)(Cl)CC=C=S | 256 ± 2 | -10 ± 2 |
| CC(Cl)(C=C=S)CCl | 262 ± 3 | -8 ± 2 |
| CC1(Cl)C/C1=C(/S)Cl | 262 ± 2 | 66 ± 2 |
| CC1=CC1C(=S)Cl.Cl | 316 ± 2 | 149 ± 2 |

Start: NCC1CC1=O.OCC=S

| product | barrier (kJ/mol) | reaction energy (kJ/mol) |
|---|---|---|
| NC[C@H]1C=C1O[C@@H](S)CO | 150 ± 3 | 16 ± 3 |

Start: CCNCOCN

| product | barrier (kJ/mol) | reaction energy (kJ/mol) |
|---|---|---|
| C=NCC.NCO | 231 ± 2 | 62 ± 2 |
| C=O.CCNCN | 250 ± 2 | 74 ± 2 |
| CCNC.NC=O | 263 ± 2 | -25 ± 2 |
| CCNC=O.CN | 282 ± 2 | -30 ± 2 |

Start: C/C=C/C(C)NCO

| product | barrier (kJ/mol) | reaction energy (kJ/mol) |
|---|---|---|
| C/C=C/C(C)N.C=O | 175 ± 2 | 73 ± 2 |
| C=NC(C)/C=C/C.O | 236 ± 2 | 48 ± 2 |

Start: C[C@H](Br)C(=O)[C@H]1O[C@H]1F

| product | barrier (kJ/mol) | reaction energy (kJ/mol) |
|---|---|---|
| CC(Br)C(=O)CC(=O)F | 239 ± 9 | -156 ± 3 |
| Br.C=CC(=O)[C@H]1O[C@H]1F | 240 ± 3 | 87 ± 3 |
| CC(Br)C(=O)C(=O)CF | 271 ± 3 | -63 ± 3 |
| C[C@H](Br)C(=O)[C@H](F)C=O | 293 ± 9 | -55 ± 3 |
| C[C@H](Br)/C(O)=C1\O[C@H]1F | 296 ± 3 | 87 ± 3 |
| C/C(Br)=C(\O)[C@H]1O[C@H]1F | 305 ± 3 | 33 ± 3 |

Start: BrC#CC1NO1.CSN=C=O

| product | barrier (kJ/mol) | reaction energy (kJ/mol) |
|---|---|---|
| CSN1C(=O)NOC=C=C1Br | 121 ± 3 | -91 ± 3 |
| CS/N=C1\NOC=C=C(Br)O1 | 174 ± 3 | -18 ± 3 |
| CSNC(=O)C(Br)=C=C1NO1 | 199 ± 3 | -70 ± 3 |

Start: O=C1OC2=CC1C=N2

| product | barrier (kJ/mol) | reaction energy (kJ/mol) |
|---|---|---|
| O=C1C=CC=N1.[C-]#[O+] | 24 ± 9 | -331 ± 9 |
| O=C1OC2=N[C@@H]3[C@H]1[C@H]23 | 57 ± 9 | -39 ± 9 |